Computed reactant, transition state and product (gas phase, electronic energies; machine-learned potential, ±0.5 kcal/mol)

CCN(C)OCN → C=NCC.NCO

19
reactant, positions in Å
C -1.866 1.197 -0.054
C -1.586 -0.276 0.158
N -0.279 -0.659 -0.359
C -0.054 -2.085 -0.188
O 0.683 -0.014 0.496
C 1.610 0.697 -0.335
N 2.600 1.333 0.467
H -1.824 1.446 -1.113
H -2.855 1.450 0.324
H -1.134 1.803 0.476
H -1.656 -0.531 1.224
H -2.317 -0.881 -0.379
H -0.174 -2.395 0.855
H -0.765 -2.625 -0.812
H 0.953 -2.329 -0.518
H 1.064 1.442 -0.913
H 2.082 -0.008 -1.020
H 3.106 0.655 1.020
H 2.175 1.996 1.099

19
transition state, 59.1 kcal/mol above the reactant
C -1.989 1.132 -0.480
C -1.777 -0.360 -0.367
N -0.459 -0.763 -0.811
C -0.022 -1.962 -0.309
O 0.572 0.152 0.668
C 1.737 0.750 0.144
N 2.721 1.053 1.150
H -1.763 1.472 -1.489
H -3.022 1.388 -0.249
H -1.331 1.646 0.217
H -1.982 -0.724 0.644
H -2.453 -0.894 -1.047
H 0.604 -1.238 0.539
H -0.735 -2.577 0.240
H 0.689 -2.484 -0.939
H 1.444 1.674 -0.354
H 2.195 0.086 -0.599
H 3.016 0.204 1.614
H 2.317 1.654 1.856

19
product, -22.0 kcal/mol relative to the reactant
C -2.360 0.646 0.560
C -2.167 -0.655 -0.200
N -0.806 -1.135 -0.017
C -0.652 -2.296 0.468
O 1.698 0.243 0.366
C 2.224 0.965 -0.735
N 3.363 1.743 -0.351
H -1.647 1.395 0.221
H -3.368 1.029 0.408
H -2.206 0.491 1.627
H -2.897 -1.405 0.124
H -2.311 -0.483 -1.268
H 0.843 -0.144 0.112
H -1.494 -2.940 0.730
H 0.353 -2.667 0.635
H 1.468 1.640 -1.140
H 2.534 0.278 -1.526
H 4.079 1.134 0.022
H 3.102 2.374 0.395

Changing bonds at start, saddle and product (Å; atoms numbered as listed): N3-O5 1.44, 2.02, 2.88; C4-H13 1.10, 1.28, 2.64; O5-H13 2.55, 1.40, 0.97